Calculated reactions (gas phase, no zero-point energy; reactants and products apart; closed-shell steps only; machine-learned potential)

C[CH:2](C#[CH:1])[N:3]=[C:4](Cl)[Cl:5] → C[CH:2]=C=[CH:1][Cl:5].Cl[C:4]#[N:3] (fragmentation): broken C2-N3, C4-Cl5; formed C1-Cl5; activation energy 241 ± 2 kJ/mol, ΔE = 50 ± 2 kJ/mol

C#C[CH:1](C)[N:2]=C(Cl)Cl → C#C[C-:1](C)[NH+:2]=C(Cl)Cl ([1,2] hydrogen shift): broken C1-H3; formed N2-H3; activation energy 297 ± 2 kJ/mol, ΔE = 133 ± 2 kJ/mol

C#C[CH:1]([CH3:2])[N:3]=C(Cl)Cl → C#C[CH:1]=[CH2:2].ClC(Cl)=[NH:3] (fragmentation): broken C1-N3, C2-H4; formed N3-H4; activation energy 301 ± 2 kJ/mol, ΔE = 75 ± 2 kJ/mol

CC(N=[C:3](Cl)[Cl:4])[C:2]#[CH:1] → CC1N=[C:3](Cl)[CH:1]=[C:2]1[Cl:4] (rearrangement): broken C3-Cl4; formed C1-C3, C2-Cl4; activation energy 329 ± 9 kJ/mol, ΔE = -175 ± 2 kJ/mol

[BH3-][O+:2](C)[CH2:1][SH:3] → [BH3-][OH+:2]C.[CH2:1]=[S:3] (fragmentation): broken C1-O2, S3-H4; formed O2-H4; activation energy 212 ± 2 kJ/mol, ΔE = 85 ± 1 kJ/mol

C[O+:2]([CH2:1]S)[BH3-:3] → C[O:2][BH2:3].S[CH3:1] (loss of methanethiol): broken C1-O2, B3-H4; formed C1-H4; activation energy 232 ± 2 kJ/mol, ΔE = -135 ± 1 kJ/mol

SC[O+:1]([CH3:2])[BH3-:3] → SC[O:1][BH2:3].[CH4:2] (loss of methane): broken O1-C2, B3-H4; formed C2-H4; activation energy 263 ± 2 kJ/mol, ΔE = -151 ± 2 kJ/mol

[BH3-][O+:2]([CH2:1][SH:4])[CH3:3] → [BH3-][O+:2]=[CH2:1].[CH3:3][SH:4] (loss of methanethiol): broken C1-S4, O2-C3; formed C3-S4; activation energy 271 ± 1 kJ/mol, ΔE = 62 ± 2 kJ/mol

C[C@H](O)[C@:1](C)([F:2])[SH:3] → CC(O)[C:1](C)=[S:3].[FH:2] (loss of hydrogen fluoride): broken C1-F2, S3-H4; formed F2-H4; activation energy 196 ± 2 kJ/mol, ΔE = 47 ± 2 kJ/mol

C[C@H](O)[C@:1](S)([CH3:2])[F:3] → CC(O)[C:1](S)=[CH2:2].[FH:3] (loss of hydrogen fluoride): broken C1-F3, C2-H4; formed F3-H4; activation energy 197 ± 2 kJ/mol, ΔE = 70 ± 2 kJ/mol

C[C@H:1](O)[C@@:2](C)(S)[F:3] → C/[C:1](O)=[C:2](\C)S.[FH:3] (loss of hydrogen fluoride): broken C1-H4, C2-F3; formed F3-H4; activation energy 242 ± 2 kJ/mol, ΔE = 39 ± 2 kJ/mol

C[C@@](F)(S)[C@H:2]([CH3:1])[OH:3] → CC(F)(S)[CH:2]=[CH2:1].[OH2:3] (loss of water): broken C1-H4, C2-O3; formed O3-H4; activation energy 322 ± 2 kJ/mol, ΔE = 74 ± 2 kJ/mol

CN(C=O)[NH:1]C.Cc1n[c:2]([F:3])no1 → Cc1n[c:2]([N:1](C)N(C)C=O)no1.[FH:3] (exchange): broken N1-H4, C2-F3; formed N1-C2, H4-F3; activation energy 136 ± 4 kJ/mol, ΔE = -56 ± 4 kJ/mol

CN(C=O)[NH:1]C.C[c:2]1onc(F)[n:3]1 → CN(C=O)[N:1](C)[C:2]1(C)ON=C(F)[NH:3]1 (addition): broken N1-H4; formed N1-C2, H4-N3; activation energy 192 ± 4 kJ/mol, ΔE = 20 ± 4 kJ/mol

CNN(C=O)[CH3:1].C[c:2]1nc(F)[n:3]o1 → CNN(C=O)[CH2:1][C:2]1(C)N=C(F)[NH:3]O1 (addition): broken C1-H4; formed C1-C2, H4-N3; activation energy 292 ± 4 kJ/mol, ΔE = 29 ± 4 kJ/mol

CN[N:1](C)[CH:2]=O.Fc1no[c:4]([CH3:3])n1 → CN[N:1](C)[c:4]1nc(F)no1.O=[CH:2][CH3:3] (exchange): broken N1-C2, C3-C4; formed N1-C4, C2-C3; activation energy 362 ± 4 kJ/mol, ΔE = 56 ± 4 kJ/mol